[3+2] cycloaddition: 15 computed examples (electronic energies, gas phase; relative to separate molecules)

(barrier, reaction energy; kcal/mol)
C=[O+][O-].FC(F)C1C=CCC1>>FC(F)[C@H]1CC[C@H]2OOC[C@H]21  -1.0 ± 0.8  -66.3 ± 0.8
C1=CCCC1.O=[O+][O-]>>C1C[C@H]2OOO[C@H]2C1  1.8 ± 1.6  -61.3 ± 1.8
C1=CC(c2ccco2)CC1.O=[O+][O-]>>c1coc([C@H]2CC[C@@H]3OOO[C@@H]32)c1  1.9 ± 0.5  -60.2 ± 0.6
CC(C)(C)C1C=CCC1.O=[O+][O-]>>CC(C)(C)[C@H]1CC[C@@H]2OOO[C@H]12  2.2 ± 0.5  -58.3 ± 0.8
O=CC1C=CCC1.O=[O+][O-]>>O=C[C@H]1CC[C@@H]2OOO[C@H]12  2.6 ± 0.5  -60.3 ± 0.4
FC(F)(F)OC1C=CCC1.O=[O+][O-]>>FC(F)(F)O[C@H]1CC[C@@H]2OOO[C@@H]21  3.1 ± 0.9  -58.5 ± 1.1
FC(F)(F)OC1C=CCC1.O=[O+][O-]>>FC(F)(F)O[C@H]1CC[C@H]2OOO[C@H]21  4.7 ± 0.9  -56.3 ± 0.9
C#[N+][O-].OCC1C=CCC1>>OC[C@H]1CC[C@@H]2ON=C[C@H]12  12.8 ± 0.7  -47.3 ± 0.7
C=[N+]=[N-].N#CCC1C=CCC1>>N#CC[C@H]1CC[C@@H]2N=NC[C@H]12  15.2 ± 0.8  -38.5 ± 0.8
C=[N+]=[N-].N#CCC1C=CCC1>>N#CC[C@H]1CC[C@@H]2CN=N[C@H]12  17.4 ± 0.8  -38.8 ± 0.8
C#[N+][O-].COC(=O)C1C=CCC1>>CO[C@]1([C@@H]2C=CCC2)OC=NO1  21.3 ± 0.8  -25.4 ± 0.8
C=CC1C=CCC1.CN=[N+]=[N-]>>CN1N=NC[C@H]1[C@H]1C=CCC1  21.4 ± 0.8  -28.7 ± 0.8
COC(=O)C1C=CCC1.[N-]=[N+]=N>>COC(=O)[C@H]1CC[C@@H]2NN=N[C@@H]21  23.8 ± 0.8  -27.4 ± 0.9
Fc1ccc(C2C=CCC2)cc1.O=[N+]([O-])O>>ON1O[C@H]2[C@H](CC[C@@H]2c2ccc(F)cc2)O1  28.8 ± 1.1  -10.8 ± 1.1
CCC1C=CCC1.O=[N+]([O-])O>>CC[C@H]1CC[C@H]2ON(O)O[C@@H]12  30.6 ± 0.8  -14.6 ± 0.8